Isomers, calculated energies in kcal/mol (gas phase, electronic energies; best shapes found; from a machine-learned potential, ±0.6 kcal/mol)

| isomer | energy |
|---|---|
| C=NC#C[Si](C)(N)O | 0.0 |
| C=NC1=C[SiH](N)CO1 | 26.7 |
| N[SiH]1C=C=NCOC1 | 43.1 |
| C=N/C=C1/OC[SiH]1N | 49.5 |
| C=NC#C[SiH](N)CO | 54.1 |
| C=NC1=C[Si]1(N)CO | 57.3 |
| CN=C=C=[Si](N)CO | 62.3 |
| N[SiH]=C=C=NCCO | 63.2 |

---

| isomer | energy |
|---|---|
| CC(=O)/C(P)=C\CO | 0.0 |
| C[C@]12OC[C@H](O1)[C@@H]2P | 17.7 |
| CC1=C(P)C(CO)O1 | 19.4 |
| CC(=C=P)OCCO | 26.1 |

---

| isomer | energy |
|---|---|
| CC1=CC(=O)ON(C)C1 | 0.0 |
| C=NOC(=O)CC(=C)C | 9.9 |
| C=NOC1CC(=C)CO1 | 23.9 |
| C=NO/C(O)=C\C(=C)C | 28.2 |

---

| isomer | energy |
|---|---|
| CC/N=C/C(C)=N/C=O | 0.0 |
| C=C(/C=N/CC)/N=C\O | 3.1 |
| CC(=C\N1CC1)/N=C\O | 27.1 |
| C=C1C(/N=C/C)N1CO | 40.6 |

---

| isomer | energy |
|---|---|
| NC12CP1CCC2=S | 0.0 |
| [NH2+]=C1CP2C[C@H]2[C@@H]1[S-] | 21.1 |
| N=C(C=S)CP1CC1 | 22.2 |
| NC(=C=S)CP1CC1 | 33.0 |
| N=C([C]S)CP1CC1 | 65.4 |

---

| isomer | energy |
|---|---|
| C/C(=C/N)C(=N)N | 0.0 |
| CC(=C/N)/N=C/N | 8.0 |
| CC(N)(C=N)C=N | 14.7 |
| C[C@]1(C=N)N[C@@H]1N | 24.9 |
| C/C(=C\[NH-])NC=[NH2+] | 42.9 |

---

| isomer | energy |
|---|---|
| CC(C)B(C=O)N(C)N | 0.0 |
| CC(C)B1C(O)CN1N | 9.7 |
| CC(C)BC(O)/C=N/N | 33.6 |
| C=[N+](N)/[B-](=C\O)C(C)C | 34.8 |
| CC(C)BC(O)CN=N | 39.8 |

---

| isomer | energy |
|---|---|
| C=C(CC)CC(F)B(O)O | 0.0 |
| CCC/C=C/C(F)B(O)O | 2.7 |
| OB(O)C(F)CC1CCC1 | 5.0 |

---

| isomer | energy |
|---|---|
| C[C@H](F)C[C@@H](F)[Si](C)(C)F | 0.0 |
| C[Si](C)(C)CC(F)C(F)F | 36.3 |
| C[Si](C)(C)C(F)CC(F)F | 39.5 |

---

| isomer | energy |
|---|---|
| C=NOC(C)=O | 0.0 |
| CC(=O)CN=O | 21.7 |
| C=NOC(=C)O | 22.0 |